Calculated relative energies of isomers, kcal/mol (gas phase, no zero-point energy; best shapes found; ±0.6 kcal/mol)

| isomer | energy |
|---|---|
| CC1=N[C@@H]1[C@@H](C)Cl | 0.0 |
| CC1=NC1CCCl | 1.9 |
| C[C@@H](Cl)[C@@H]1CC1=N | 2.4 |
| CC#[N+][CH-]C(C)Cl | 14.7 |

| isomer | energy |
|---|---|
| CN(CB(O)O)[N+](=O)[O-] | 0.0 |
| CO/[N+]([O-])=N/CB(O)O | 11.5 |
| C/N=[N+](\[O-])OCB(O)O | 12.2 |
| CN1CB(O)O[N+]1([O-])O | 49.4 |